Isomers, calculated energies in kcal/mol (gas phase, electronic energies; best shapes found; machine-learned potential)

CCc1[nH]ccc1Cl < CCC1=NCC=C1Cl < CCC1=C(Cl)CC=N1
0.0, 10.9 ± 0.6, 13.9 ± 0.6

C=C1CCSC1=C < C=CC(=C)C(C)=S < C=CC(=C)C(=C)S < C=C/C(C)=C1\CS1 < C=C(S)C1=CCC1
0.0, 14.5 ± 0.5, 18.6 ± 0.5, 19.9 ± 0.5, 23.8 ± 0.5

CC1O[NH2+]C([S-])=C1N < CC(ON)C(N)=C=S < NO[C@@H]1C[C@@]1(N)C=S
0.0, 6.5 ± 0.6, 10.4 ± 0.6

C=C/N=C/N=C(\F)CC < CC/C(F)=N/C1CC=N1 < C/C=C(\F)NC1CC=N1
0.0, 9.8 ± 0.6, 18.8 ± 0.6

C/N=C/N(C)C(C)=O < CC(=O)/N=C/N(C)C < C/C(O)=N/C1CN1C < C=C([O-])NC=[N+](C)C < CN(C)C/N=C1\CO1
0.0, 0.9 ± 0.6, 32.2 ± 0.6, 34.8 ± 0.6, 56.3 ± 0.6

O=COC/C=C(/SCl)[N+](=O)[O-] < O=CC1COON(OCl)C1=S < S=C1[C@@H]2CO[C@@H]2OON1OCl < O=CC(C[O-])C(=S)[N+](=O)OCl
0.0, 98.3 ± 0.8, 105.3 ± 0.8, 106.6 ± 2.1